Calculated relative energies of isomers, kcal/mol (gas phase, electronic energies; best shapes found)

isomer,energy
CC(=S)C=C=O,0
CC(=C=S)C=O,6 ± 1
CC1=C(C=O)S1,35 ± 1
CC(=S)C#CO,36 ± 1
C=C1[SH+]/C1=C\[O-],62 ± 1
CC1=C([S-])C=[O+]1,68 ± 2

isomer,energy
CCS/C(C)=C(/C)OC,0
C=C(SCC)C(C)OC,0
CCS[C@@]1(C)C[C@H]1OC,10 ± 1

isomer,energy
CC/C(COC)=N/N,0
C/C=C(\COC)NN,10 ± 1
C/C=C(/COC)NN,11 ± 1

isomer,energy
C=C1CCC(=C)C1=C=S,0
C=C1CCC2=C1C(=S)C2,12 ± 1
S=C=C1[C@]23CC[C@@]12CC3,67 ± 1

isomer,energy
C=C(C#CNC)CCO,0
C/N=C/C1=C(CCO)C1,11 ± 1
C=[NH+][C-]=C=C(C)CCO,38 ± 1

isomer,energy
C=C1CCNC1=S,0
C=C(CC)C1=NS1,43 ± 1
[C-]#[N+]SC(=C)CC,43 ± 1

isomer,energy
S=C1B(S)OC2COP=C12,0
S=BOC1COP=C1C=S,6 ± 1
[S+]#CC1=P2=[B-](S)OC1CO2,12 ± 1
O=CC1OB(S)P=C1C=S,15 ± 1
S[B-]1=P(=C=C=[SH+])OC=CO1,33 ± 1
[SH+]=C1S[B-]23OC4COP2C143,52 ± 1
[O-]B(S)P1OCC=C1C#[S+],55 ± 2

isomer,energy
O=C(Br)CCN=C=S,0
O=C(CBr)CN=C=S,9 ± 1
O/C(Br)=C\CN=C=S,19 ± 1

isomer,energy
CC(=O)C1=C(F)C(F)NC1,0
CC(=O)/C(F)=C1\CNC1F,24 ± 1
CC(=O)[C@@]1(F)[C@@H]2[C@@H](F)N[C@@H]21,31 ± 1
C/C(O)=C(\F)C1=CNC1F,38 ± 1

isomer,energy
NC1(C(=S)Cl)NCOC1=O,0
NC(C=O)(NC=O)C(=S)Cl,6 ± 1
O=C1OCN[C@@]12N[C@@]2(S)Cl,18 ± 1
O[C@@]12N[C@]1(C(=S)Cl)NCO2,35 ± 1